Loss of carbon dioxide, calculated (gas phase, electronic energies; products apart; closed-shell steps only; machine-learned potential, ±2 kJ/mol)

barrier, reaction energy in kJ/mol
O=C(Br)O[SiH2]O>>O=C=O.O[SiH2]Br  106  -47
CC1(C)CCN1C(=O)O>>CC1(C)CCN1.O=C=O  168  30
O=C(O)N1C=NN1>>C1=NNN1.O=C=O  196  -17
C/N=C/C(OC(=O)F)SC>>C/N=C/C(F)SC.O=C=O  196  -30
O=C(F)OC1CO1>>FC1CO1.O=C=O  256  -44
CC1(C(=O)O)OCNC=C1F>>CC1OCNC=C1F.O=C=O  325  -35
C[C@H]1C(=O)[C@]1(C)CC(=O)O>>CC1C(=O)C1(C)C.O=C=O  327  -22